Lowest calculated barriers found (electronic energies, gas phase; from a machine-learned potential, ±0.3 kcal/mol)

CC1=C2CC12C(C)C
  C=C1C(C)=C1C(C)C   reaction energy -20.6 kcal/mol   activation energy 35.2 kcal/mol  (ring opening)
  CC1=CC=C1C(C)C   reaction energy -8.6 kcal/mol   activation energy 54.2 kcal/mol